[1,2] shift of a group, calculated (gas phase, no zero-point energy; closed-shell steps only)

barrier, reaction energy in kcal/mol
N/[NH+]=C(/[O-])[C]Cl → NNC(Cl)=C=O: 13 ± 2, -37 ± 2
CC/N=C(/O)ON → CC/N=C(/O)[NH2+][O-]: 46 ± 1, +24 ± 1
O=C(Br)SSC1CN1 → O=C(Br)S[S+]1[CH-]CN1: 50 ± 2, +37 ± 1
Cn1nc(Br)c(=S)s1 → C/N=[N+]1\SC([S-])=C1Br: 54 ± 1, +38 ± 1
O=[N+]([O-])C/C(=N\O)[N+](=O)[O-] → O=NO/C(C[N+](=O)[O-])=N/O: 57 ± 1, -7 ± 1
CN([SiH3])C(=O)PNN → CN([SiH3])C(=O)[PH](=N)N: 61 ± 1, -27 ± 1
NCCC1(C=O)NN1 → NCC[C-]1N[NH+]1C=O: 61 ± 1, +57 ± 1
O=[N+]([O-])C/C([SiH3])=N/O → O=NOC/C([SiH3])=N/O: 63 ± 1, +2 ± 1
CP(C)/C(CC#N)=N/O → CP(C)N(O)[C]CC#N: 65 ± 1, +36 ± 1
O=[N+]([O-])C/C=N\O → O=NOC/C=N\O: 65 ± 1, +2 ± 1
C[C@@H]([SiH3])C(=O)[Si@@H](N)C=N → [CH]N[Si@H](N)C(=O)[C@@H](C)[SiH3]: 66 ± 1, +22 ± 1
O=C(O)/C(C[N+](=O)[O-])=N\O → O=NOC/C(=N/O)C(=O)O: 66 ± 1, +5 ± 1